Ring closure (ring of 6), calculated (electronic energies, gas phase; closed-shell steps only; ±0.03 eV)

(barrier, reaction energy; eV)
C#CC#CCN>>C1=C=C[NH2+]C[C-]=1  3.17  3.10
C/C=C(C)/N=C(/C)N=N>>CC1=NNC(C)C(C)=N1  0.47  -1.27
COC(=O)/N=C(/C)C#CO>>COC1=NC(C)=C=C(O)O1  0.99  0.57
[SiH3]CC#C/N=C\C1=CCO1>>[SiH3]CC1=C=NC=C2OCC12  1.52  0.44
C=N/C(=N\C#CC)C(S)CN>>CC1=C=NC(C(S)CN)=NC1  0.96  0.03
C=C=C=NC=C=CN>>N/C=C1\C=NC#CC1  1.95  0.10